[1,3] shift of a group, calculated barrier and reaction energy (gas phase, electronic energies; closed-shell steps only; machine-learned potential)

(barrier, reaction energy; eV)
C=C(C)O/C(=N\[SiH3])NN | CC(=O)C/C(=N\[SiH3])NN | 2.57 ± 0.03 | -0.54 ± 0.03
CC/C=C1/CC=C(Br)O1 | CC/C=C1/CC1C(=O)Br | 2.58 ± 0.03 | +0.27 ± 0.03
COC#CC(O)OC | COC(O)C(C)=C=O | 2.43 ± 0.09 | -1.94 ± 0.01
CC(CF)OC=N | CC(CF)NC=O | 2.42 ± 0.02 | -0.69 ± 0.02
C=C1SC1C#COC | COC#CC1CC1=S | 1.28 ± 0.02 | +0.40 ± 0.02
CO/C(C)=C(\Cl)NO | CC(=O)C(C)(Cl)NO | 3.34 ± 0.09 | -1.20 ± 0.02